Easiest reactions found, calculated (gas phase, no zero-point energy; products in contact; machine-learned potential)

Reactant: CC(=O)CO[O-]
Product: C=C([O-])COO
Barrier: 9.0 ± 0.2 kcal/mol
Reaction energy: -7.6 ± 0.2 kcal/mol

Reactant: CC(=O)CO[O-]
Product: CC(=O)C([O-])O
Barrier: 20.9 ± 0.3 kcal/mol
Reaction energy: -70.2 ± 0.3 kcal/mol

Reactant: CC(=O)CO[O-]
Product: C1OO1.C[C-]=O
Barrier: 62.3 ± 0.2 kcal/mol
Reaction energy: 51.1 ± 0.3 kcal/mol

Reactant: CC(=O)CO[O-]
Product: C/C([O-])=C\[OH+][O-]
Barrier: 63.4 ± 0.2 kcal/mol
Reaction energy: 37.8 ± 0.2 kcal/mol

Reactant: CC(=O)CO[O-]
Product: COOC[C-]=O
Barrier: 85.1 ± 0.3 kcal/mol
Reaction energy: 42.6 ± 0.2 kcal/mol

* * *

Reactant: [O-]OCCF
Product: C1COO1.[F-]
Barrier: 15.6 ± 0.4 kcal/mol
Reaction energy: 3.1 ± 0.3 kcal/mol

Reactant: [O-]OCCF
Product: OOC[CH-]F
Barrier: 20.8 ± 0.4 kcal/mol
Reaction energy: 20.4 ± 0.4 kcal/mol

Reactant: [O-]OCCF
Product: O=CCF.[OH-]
Barrier: 27.3 ± 0.4 kcal/mol
Reaction energy: -50.3 ± 0.4 kcal/mol

Reactant: [O-]OCCF
Product: [O-]C(O)CF
Barrier: 32.4 ± 0.4 kcal/mol
Reaction energy: -72.1 ± 0.4 kcal/mol

Reactant: [O-]OCCF
Product: C=CO[O-].F
Barrier: 57.5 ± 0.4 kcal/mol
Reaction energy: -8.1 ± 0.4 kcal/mol

* * *

Reactant: Nc1ccc(CO[O-])cc1
Product: NC1=CC2OOC[C-]2C=C1
Barrier: 18.2 ± 0.7 kcal/mol
Reaction energy: 17.9 ± 0.7 kcal/mol

Reactant: Nc1ccc(CO[O-])cc1
Product: N=C1C=CC(=C[O-])C=C1.O
Barrier: 25.5 ± 0.7 kcal/mol
Reaction energy: -93.6 ± 0.7 kcal/mol

Reactant: Nc1ccc(CO[O-])cc1
Product: C1OO1.Nc1cc[c-]cc1
Barrier: 56.2 ± 0.7 kcal/mol
Reaction energy: 52.0 ± 0.7 kcal/mol

* * *

Reactant: [O-]OCc1ccncc1
Product: [O-]C(O)c1ccncc1
Barrier: 21.8 ± 0.6 kcal/mol
Reaction energy: -71.9 ± 0.7 kcal/mol

Reactant: [O-]OCc1ccncc1
Product: OOCc1c[c-]ncc1
Barrier: 75.3 ± 0.7 kcal/mol
Reaction energy: 34.9 ± 0.7 kcal/mol

* * *

Reactant: [O-]OCC(F)F
Product: OOC[C-](F)F
Barrier: 22.0 ± 0.5 kcal/mol
Reaction energy: 20.9 ± 0.5 kcal/mol

Reactant: [O-]OCC(F)F
Product: FC1COO1.[F-]
Barrier: 22.6 ± 0.5 kcal/mol
Reaction energy: 4.9 ± 0.4 kcal/mol

Reactant: [O-]OCC(F)F
Product: [O-]C(O)C(F)F
Barrier: 28.1 ± 0.5 kcal/mol
Reaction energy: -71.3 ± 0.4 kcal/mol

Reactant: [O-]OCC(F)F
Product: O=CC(F)F.[OH-]
Barrier: 31.0 ± 0.5 kcal/mol
Reaction energy: -41.5 ± 0.5 kcal/mol

Reactant: [O-]OCC(F)F
Product: C=C(F)F.[O-]O
Barrier: 40.4 ± 0.4 kcal/mol
Reaction energy: 22.3 ± 0.4 kcal/mol

Reactant: [O-]OCC(F)F
Product: C1OO1.F[CH-]F
Barrier: 59.4 ± 0.4 kcal/mol
Reaction energy: 54.6 ± 0.5 kcal/mol

* * *

Reactant: CCCO[O-]
Product: CCC=O.[OH-]
Barrier: 32.3 ± 0.3 kcal/mol
Reaction energy: -57.2 ± 0.2 kcal/mol

Reactant: CCCO[O-]
Product: [O-]CCCO
Barrier: 48.7 ± 2.0 kcal/mol
Reaction energy: -63.3 ± 0.2 kcal/mol

Reactant: CCCO[O-]
Product: CCOC[O-]
Barrier: 62.9 ± 0.2 kcal/mol
Reaction energy: -55.6 ± 0.3 kcal/mol

Reactant: CCCO[O-]
Product: C1COO1.[CH3-]
Barrier: 66.0 ± 0.3 kcal/mol
Reaction energy: 62.2 ± 0.2 kcal/mol

* * *

Reactant: CP(C)CO[O-]
Product: [CH2-]P(C)COO
Barrier: 13.1 ± 0.4 kcal/mol
Reaction energy: 11.7 ± 0.4 kcal/mol

Reactant: CP(C)CO[O-]
Product: C=O.CP(C)[O-]
Barrier: 13.3 ± 0.4 kcal/mol
Reaction energy: -81.0 ± 0.4 kcal/mol

Reactant: CP(C)CO[O-]
Product: CP(C)C([O-])O
Barrier: 25.1 ± 0.4 kcal/mol
Reaction energy: -72.0 ± 0.4 kcal/mol

Reactant: CP(C)CO[O-]
Product: CP(C)C=O.[OH-]
Barrier: 28.5 ± 0.4 kcal/mol
Reaction energy: -51.9 ± 0.4 kcal/mol

Reactant: CP(C)CO[O-]
Product: C1OO1.C[P-]C
Barrier: 38.5 ± 0.4 kcal/mol
Reaction energy: 29.8 ± 0.4 kcal/mol

Reactant: CP(C)CO[O-]
Product: CCP(C)O[O-]
Barrier: 43.3 ± 0.4 kcal/mol
Reaction energy: -21.9 ± 0.4 kcal/mol

* * *

Reactant: [O-]OCOc1ccccc1
Product: C1=CC2(C=C[CH-]1)OCOO2
Barrier: 12.6 ± 0.4 kcal/mol
Reaction energy: 12.0 ± 0.4 kcal/mol

Reactant: [O-]OCOc1ccccc1
Product: O=COc1ccccc1.[OH-]
Barrier: 32.1 ± 0.4 kcal/mol
Reaction energy: -55.2 ± 0.4 kcal/mol

* * *

Reactant: O=C(O)CCO[O-]
Product: [O-]/C(O)=C\COO
Barrier: 2.7 ± 0.3 kcal/mol
Reaction energy: -11.1 ± 0.3 kcal/mol

Reactant: O=C(O)CCO[O-]
Product: O.O=C/C=C(\[O-])O
Barrier: 32.5 ± 0.3 kcal/mol
Reaction energy: -94.6 ± 0.3 kcal/mol

Reactant: O=C(O)CCO[O-]
Product: C1OO1.C=C([O-])O
Barrier: 32.5 ± 0.3 kcal/mol
Reaction energy: 17.8 ± 0.3 kcal/mol

* * *

Reactant: O=[N+]([O-])CO[O-]
Product: O=C[N+](=O)[O-].[OH-]
Barrier: 21.2 ± 0.4 kcal/mol
Reaction energy: -24.9 ± 2.0 kcal/mol

Reactant: O=[N+]([O-])CO[O-]
Product: O=CN=O.[O-]O
Barrier: 54.0 ± 0.4 kcal/mol
Reaction energy: -13.1 ± 2.0 kcal/mol

Reactant: O=[N+]([O-])CO[O-]
Product: O=CO.O=N[O-]
Barrier: 61.5 ± 0.5 kcal/mol
Reaction energy: -109.9 ± 0.4 kcal/mol

Reactant: O=[N+]([O-])CO[O-]
Product: C=O.O=NO[O-]
Barrier: 65.6 ± 2.1 kcal/mol
Reaction energy: -5.1 ± 0.4 kcal/mol

* * *

Reactant: C=CCO[O-]
Product: [CH-]1COOC1
Barrier: 17.4 ± 0.2 kcal/mol
Reaction energy: 13.4 ± 0.2 kcal/mol

Reactant: C=CCO[O-]
Product: C=CC=O.[OH-]
Barrier: 24.3 ± 0.2 kcal/mol
Reaction energy: -58.4 ± 0.2 kcal/mol

* * *

Reactant: [O-]OCCl
Product: O.[C-]#[O+].[Cl-]
Barrier: 30.5 ± 0.3 kcal/mol
Reaction energy: -106.6 ± 0.3 kcal/mol